Reactions found by calculation (gas phase, no zero-point energy; machine-learned potential, ±0.7 kcal/mol)

reactant: O/N=C/O/C(=C(\O)C=[CH2:1])[OH:2]
product: O/N=C/OC(/C(O)=C\[CH3:1])=[O:2]
bonds: broken O2–H3; formed C1–H3
barrier: 27.8 kcal/mol
reaction energy: -22.3 kcal/mol